Isomers, calculated energies in kJ/mol (gas phase, no zero-point energy; best shapes found; ±3 kJ/mol)

isomer,energy
CC/C=C\C(=N)CN,0
CC/C=C/C1(N)CN1,62
CCCC1=C(N)CN1,64
CCC=C=C(N)CN,65

isomer,energy
B[C@@H]1C(CF)=C2C(=O)NC[C@H]21,0
[NH2+]=C[C@H]1[BH2-][C@@H]1/C(C=C=O)=C\F,12
B[C@@H]1/C(=C\F)[C@@H]2C(=O)NC[C@@H]12,54
B[C@@H]1/C(=C\F)C(=C=O)[C@H]1CN,79
B[C@@H]1/C(=C\F)C2=C(O)NC[C@H]21,96

isomer,energy
CP(C)C(N)c1ccccc1,0
CP1C[C@@H]2C=CCC=C2[C@@H]1N,78
CP(C)C1C=CC=C/C1=C/N,88
CP(C)[C@@H]1N[C@@]12C=CC=CC2,177
CP(C)[C@@H]1N[C@H]2CC=CC=C21,199

isomer,energy
COC(=O)C(O)c1ccccc1,0
CO/C(O)=C(\O)c1ccccc1,108
COC(=O)[C@@H]1O[C@@]12C=CC=CC2,186

isomer,energy
CC(Cl)C(C)(C)C(=O)Cl,0
CC(C)C(C)(Cl)C(=O)Cl,11
C[C@@H](CCl)[C@@](C)(Cl)C=O,56

isomer,energy
CC/C(=N/C)C(=O)OC,0
CC/C(=N\OC)C(C)=O,124
CCC(=C=O)N(C)OC,257
C=[N+](OC)/C(=C/[O-])CC,310